Calculated start, saddle point and product (gas phase, electronic energies; ±1.3 kcal/mol)

O=C1CN2CC(=O)N12 → C=NCC(=O)N=C=O

Start (Å)
O -0.8 1.2 2.2
C -0.2 0.9 1.2
C -0.1 1.4 -0.3
N 0.9 0.3 -0.5
C 0.2 -1.0 -1.0
C 0.1 -1.4 0.5
O -0.3 -2.3 1.1
N 0.7 -0.2 0.9
H 0.4 2.4 -0.4
H -1.0 1.3 -0.8
H 0.9 -1.6 -1.6
H -0.7 -0.9 -1.5

Saddle point (Å), 28.8 kcal/mol above the start
O -0.7 1.5 2.0
C -0.2 0.9 1.2
C -0.0 1.3 -0.3
N 0.8 0.4 -0.9
C 0.2 -0.9 -1.0
C 0.1 -1.4 0.5
O -0.1 -2.5 0.9
N 0.5 -0.4 1.4
H 0.4 2.3 -0.3
H -1.0 1.4 -0.7
H 0.9 -1.6 -1.5
H -0.8 -0.9 -1.4

Product (Å), -46.4 kcal/mol from the start
O -1.2 1.5 1.9
C -0.5 0.7 1.3
C -0.0 0.9 -0.1
N 0.4 -0.3 -0.8
C -0.1 -0.5 -1.9
C 0.7 -1.4 1.6
O 1.3 -2.3 1.4
N -0.0 -0.4 2.0
H 0.9 1.6 -0.0
H -0.8 1.5 -0.6
H 0.2 -1.4 -2.4
H -0.7 0.2 -2.5

Changing bonds at start, saddle and product (Å; atoms numbered as listed): N4–N8 1.52, 2.49, 2.76; C5–C6 1.52, 1.52, 3.70